Calculated reactions, lowest barriers found (gas phase, no zero-point energy; reactants and products apart; closed-shell steps only)

From C=[N+](C)[O-].ClCCOc1ccccc1
* CN(O)CC(CCl)Oc1ccccc1, barrier 195 ± 4 kJ/mol, reaction energy -93 ± 4 kJ/mol

From O/N=C1/CC(S)CO1
* [O-][N+]#CCC(S)CO, barrier 241 ± 2 kJ/mol, reaction energy 98 ± 2 kJ/mol
* C/C(=N/O)OCC=S, barrier 333 ± 9 kJ/mol, reaction energy 82 ± 2 kJ/mol
* CO/C(CC=S)=N\O, barrier 345 ± 2 kJ/mol, reaction energy 89 ± 2 kJ/mol

From C=C(O)C(C)NN
* CC(=O)C(C)NN, barrier 242 ± 2 kJ/mol, reaction energy -52 ± 2 kJ/mol
* C[C@H]1NN[C@]1(C)O, barrier 290 ± 2 kJ/mol, reaction energy 2 ± 2 kJ/mol
* C=C(O)C(C)=N.N, barrier 316 ± 2 kJ/mol, reaction energy -87 ± 2 kJ/mol
* C#CC(C)NN.O, barrier 337 ± 2 kJ/mol, reaction energy 128 ± 2 kJ/mol
* C=C=C(C)NN.O, barrier 361 ± 2 kJ/mol, reaction energy 110 ± 2 kJ/mol
* C=C=O.CCNN, barrier 390 ± 2 kJ/mol, reaction energy 79 ± 2 kJ/mol
* C/C=N/N.C=CO, barrier 420 ± 2 kJ/mol, reaction energy 66 ± 2 kJ/mol

From BC.CC(Cl)CF
* CBCC(Cl)CF.[H][H], barrier 111 ± 2 kJ/mol, reaction energy 14 ± 2 kJ/mol
* B[C@H](F)[C@@H](C)Cl.C, barrier 146 ± 2 kJ/mol, reaction energy 3 ± 2 kJ/mol
* BCC(Cl)CF.C, barrier 148 ± 2 kJ/mol, reaction energy -4 ± 2 kJ/mol
* CBF.CC(C)Cl, barrier 166 ± 2 kJ/mol, reaction energy -242 ± 2 kJ/mol